Calculated reaction energies (gas phase, electronic energies; reactants and products apart; closed-shell steps only)

CNC1=CCC12CSC2=O

| product | reaction energy (kcal/mol) | kind |
|---|---|---|
| C=C/C(NC)=C1/CSC1=O | -9.4 ± 0.7 | ring opening |
| C=C/C(NC)=C1\CSC1=O | -10.5 ± 0.7 | ring opening |
| C=C1CC=C1NC.O=C=S | 2.8 ± 0.7 | retro-[2+2] cycloaddition |
| C/N=C1\C=C[C@]12CS[C@@H]2O | 20.3 ± 0.7 |  |
| CNC1=CCC1(C=O)C=S | 18.9 ± 0.7 |  |
| CNC1=CC=C1CSC=O | 46.0 ± 0.7 |  |
| CN=C=CCC1CSC1=O | 1.3 ± 0.7 |  |

---

CC1C/C1=C(N)\C=C\O

| product | reaction energy (kcal/mol) | kind |
|---|---|---|
| C/C=C1/CC(O)C=C1N | -32.8 ± 0.6 | [1,5] shift of a group |

---

C1SC(=C2CO2)S1

| product | reaction energy (kcal/mol) | kind |
|---|---|---|
| C=C([O-])C1=[S+]CS1 | -6.2 ± 0.5 | ring opening |
| C=[S+]/C([S-])=C1/CO1 | 25.2 ± 2.1 | ring opening |

---

CC1=NP(O)[SiH](C)S1

| product | reaction energy (kcal/mol) | kind |
|---|---|---|
| CC1=[NH+]P([O-])[SiH](C)S1 | 13.4 ± 0.6 | [1,3] hydrogen shift |
| C=C=NP(O)[SiH](C)S | 27.4 ± 0.6 |  |
| Cc1np[si](C)s1.O | 26.7 ± 0.6 | loss of water |
| C=C1NP(O)[SiH](C)S1 | 3.9 ± 0.6 | [1,3] hydrogen shift |

---

C=CONC.C=NC1OC1=C

| product | reaction energy (kcal/mol) | kind |
|---|---|---|
| C=[N+]=C=C([O-])CC(C)ONC | -33.1 ± 0.8 |  |
| C=C1O/C1=N/CC(C)ONC | -23.4 ± 0.8 | addition |

---

O=C(O)/C=C1\PC1[SiH3]

| product | reaction energy (kcal/mol) | kind |
|---|---|---|
| OC1=C/C(=C/[SiH3])PO1 | -8.6 ± 0.6 | [1,5] shift of a group |
| OC(O)=CC1=PC1[SiH3] | 17.0 ± 0.6 | [1,5] hydrogen shift |
| O=C(O)[C@H]1[C@@H]2[C@@H]([SiH3])P21 | -6.6 ± 0.6 |  |
| O=C(O)C[C@]12[SiH2][C@H]1P2 | 3.7 ± 0.6 |  |
| OC(O)=C[C@]12[SiH2][C@H]1P2 | 25.9 ± 0.6 |  |
| O/C(=C/C1=[PH]=C1)O[SiH3] | 11.1 ± 0.6 | [1,6] shift of a group |
| C=C1PC1[SiH3].O=C=O | -2.4 ± 0.6 | loss of carbon dioxide |

---

CC1=NC1CS

| product | reaction energy (kcal/mol) | kind |
|---|---|---|
| C[C@]12N[C@H]1CS2 | -3.7 ± 0.4 |  |
| CC(=N)C1CS1 | -22.9 ± 0.4 |  |
| C=S.CC1C=N1 | 35.2 ± 0.4 |  |
| CC(C#N)CS | -36.2 ± 0.4 |  |
| C=S.CC1=CN1 | 64.3 ± 0.4 |  |

---

CCONP(O)Br

| product | reaction energy (kcal/mol) | kind |
|---|---|---|
| Br.CCONP=O | 24.0 ± 0.5 | loss of hydrogen bromide |
| Br.CCO/N=P\O | 30.7 ± 0.5 | loss of hydrogen bromide |
| CCOP(O)NBr | -19.0 ± 0.5 |  |
| CCO/N=P\Br.O | 35.6 ± 0.5 | loss of water |

---

COC#CCC1(N)CN1

| product | reaction energy (kcal/mol) | kind |
|---|---|---|
| COC#CCC(=N)CN | -14.1 ± 0.6 |  |
| COC#CCC1([NH3+])[CH-]N1 | 72.3 ± 0.7 | [1,3] hydrogen shift |
| C=C=COC.NC1=CN1 | 55.9 ± 0.6 |  |

---

CSCO[C@@H]1[C@H]2C=C[C@@H]1C2

| product | reaction energy (kcal/mol) | kind |
|---|---|---|
| CSCO[C@H]1C=C[C@H]2C[C@H]21 | -15.3 ± 0.7 | [1,3] shift of a group |

---

C#C/C(C#N)=C/CN

| product | reaction energy (kcal/mol) | kind |
|---|---|---|
| C#CC1=CCNC1=N | -10.2 ± 0.6 |  |
| C#C[C@H](C#N)[C@H]1CN1 | 15.7 ± 0.6 |  |
| C#CC(=C=N)C1CN1 | 35.8 ± 0.6 |  |
| C=C=C(C#N)/C=C/N | -9.4 ± 0.6 | [1,5] hydrogen shift |
| C=CC(=C=CN)C#N | -6.0 ± 0.6 | [1,5] shift of a group |

---

CC(=O)[P+](C)(C)C=N

| product | reaction energy (kcal/mol) | kind |
|---|---|---|
| CC1=P(C)(C)C=[NH+]O1 | 57.1 ± 0.8 | ring closure (ring of 5) |
| CP(C)/C=[NH+]\CC=O | 4.8 ± 0.6 |  |
| C=C(O)[P+](C)(C)C=N | 3.0 ± 0.6 | [1,3] hydrogen shift |